Calculated reaction energies (electronic energies, gas phase; products apart; closed-shell steps only; from a machine-learned potential, ±0.6 kcal/mol)

Start: CC1=C=CCC(N)C1

| product | reaction energy (kcal/mol) |
|---|---|
| C=CC#CC.C=CN | 11.5 |
| CC1=CC([NH3+])CC=[C-]1 | 36.8 |

Start: CC(ON)/C(CO)=N\O

| product | reaction energy (kcal/mol) |
|---|---|
| CC(ON)/C(=C\O)NO | 13.5 |
| C.NO/C=C(\CO)N=O | 35.0 |
| C.NO/C=C(/CO)N=O | 34.3 |
| C=O.CC(/C=N\O)ON | 22.8 |